Computed reactions and their energies (gas phase, no zero-point energy; reactants and products apart; closed-shell steps only; ±3 kJ/mol)

# O=CC([SiH3])Cc1ccncc1

| product | reaction energy (kJ/mol) |
|---|---|
| [SiH3][C@@H]1CC2=C[C@H]3N=C[C@@H]2[C@@H]1O3 | +176 |
| O=C[C@@H]1CC2=CCN=C[C@@H]2[SiH2]1 | +44 |
| O=C[C@@H]1CC2=C[C@H](N=CC2)[SiH2]1 | +193 |
| C=C1C=CN=CC1O/C=C\[SiH3] | +200 |
| C=C1C=CN=CC1.O=C=C[SiH3] | +187 |
| [SiH3][C@@H]1CC2=C[C@@H]3N=C[C@H]2O[C@H]13 | +318 |
| [SiH3]C1=CO[C@@H]2C=NC=C[C@H]2C1 | +111 |

---

# CC(=O)NC(C=O)CCl

| product | reaction energy (kJ/mol) |
|---|---|
| CC1=N[C@@H](CCl)[C@@H](O)O1 | +19 |
| CC(=N)O.O=C/C=C\Cl | +133 |
| CC(=O)N/C(=C/O)CCl | +37 |
| C=C(O)NC(C=O)CCl | +111 |
| C.O=C=NC(C=O)CCl | +78 |

---

# ClC1CNN1.S=C1CN1

| product | reaction energy (kJ/mol) |
|---|---|
| [S-]C1([NH+]2NCC2Cl)CN1 | -52 |

---

# C=C=C=C[SiH3].CC(S)/C=N/O

| product | reaction energy (kJ/mol) |
|---|---|
| C=C=C(C[SiH3])SC(C)/C=N/O | -129 |
| C=C/C(=C\[SiH3])SC(C)/C=N/O | -183 |

---

# C[C@@H]([C@H](F)CCl)N(C)C

| product | reaction energy (kJ/mol) |
|---|---|
| CC(/C=C/Cl)N(C)C.F | +60 |
| C/C=C(\F)CCl.CNC | +80 |
| C=C(F)C(C)N(C)C.Cl | +71 |
| C=CC(F)CCl.CNC | +93 |
| C/C(=C/CCl)N(C)C.F | +44 |
| CN(C)[C@H]1CC[C@H]1F.Cl | +91 |

---

# CC=C=C(SC)C(C)(O)Cl

| product | reaction energy (kJ/mol) |
|---|---|
| CC=C=C(SC)C(C)=O.Cl | +31 |
| CC#C/C(SC)=C(\C)O.Cl | +41 |
| CC(=O)Cl.CCC#CSC | +42 |
| C=S.CCC#CC(C)(O)Cl | +133 |
| C=CC#CC(C)(O)Cl.CS | +120 |
| C=C(Cl)C(=C=CC)SC.O | +78 |

---

# C=CCCC(C=O)C(C)(C)C

| product | reaction energy (kJ/mol) |
|---|---|
| CC1CCC(C(C)(C)C)=CO1 | -49 |
| CC(C)(C)C1=COCCCC1 | -11 |
| C=C(C)C.C=CCC/C=C\O | +122 |
| CC(C)(C)[C@@]12CCCC[C@@H]1O2 | -29 |
| C=CCC/C(=C/O)C(C)(C)C | +44 |
| C=CC/C=C/C(C)(C)C.C=O | +117 |
| C=C(C=O)C(C)(C)C.C=CC | +73 |

---

# C=[N+]=[N-].CP(C)CC(=O)OO

| product | reaction energy (kJ/mol) |
|---|---|
| C=NN=P(C)(C)CC(=O)OO | -75 |
| CP1(C)(CC(=O)OO)CN=N1 | +31 |
| CP(C)CC1(OO)N=NCO1 | -34 |
| C=NN(CC(=O)OO)P(C)C | -72 |